Loss of formic acid, calculated reaction energy and barrier (electronic energies, gas phase; products apart; closed-shell steps only; ±1.7 kJ/mol)

reaction energy, barrier in kJ/mol
CN(O)C(Cl)C=O>>C/N=C\Cl.O=CO  -152  213
CCC(OC=O)C(=O)O>>C/C=C/C(=O)O.O=CO  +47  230
CCC(OC=O)C(=O)O>>C/C=C\C(=O)O.O=CO  +54  237
O=CO[C@H]1CCC[C@@H]1C=O>>O=CC1=CCCC1.O=CO  +47  194
C=NC(C)OCO>>C/C=N/C.O=CO  -40  169
O=CO[C@H]1CCC[C@@H]1C=O>>O=CC1C=CCC1.O=CO  +67  211